Lowest calculated barriers found (gas phase, no zero-point energy; reactants and products apart; closed-shell steps only)

From C/C=C(/N)N=O.FC/C=N/C=S
1. C[C@H](C(=N)N=O)[C@H](CF)/N=C\S; barrier 8 ± 1 kcal/mol, reaction energy -20 ± 2 kcal/mol
2. CC/C(N)=[N+](/[O-])C(CF)N=C=S; barrier 21 ± 1 kcal/mol, reaction energy -47 ± 1 kcal/mol
3. C=CC(N)(N=O)SC/N=C/CF; barrier 26 ± 1 kcal/mol, reaction energy -6 ± 1 kcal/mol
From N=C1SN2[C@H](Br)[C@@H]12
1. [NH-]C1=CC(Br)N=[S+]1; barrier 27 ± 2 kcal/mol, reaction energy 12 ± 2 kcal/mol
2. BrC1C=N1.N=C=S; barrier 45 ± 2 kcal/mol, reaction energy 3 ± 1 kcal/mol
3. N#CSN1CC1Br; barrier 89 ± 1 kcal/mol, reaction energy -8 ± 1 kcal/mol
From C=C[C@H](C)[C@](C)(CC)PC
1. C/C=C/C.C=C(CC)PC; barrier 60 ± 1 kcal/mol, reaction energy 19 ± 1 kcal/mol
2. CP[C@]1(C)[C@@H](C)[C@H](C)[C@H]1C; barrier 94 ± 1 kcal/mol, reaction energy -4 ± 1 kcal/mol
3. CC[C@@]1(PC)CCC[C@@H]1C; barrier 106 ± 1 kcal/mol, reaction energy -16 ± 1 kcal/mol
From CCO[C@](C)(Cl)[C@H](N)S
1. CCO[C@](C)(Cl)[C@H]([NH3+])[S-]; barrier 32 ± 1 kcal/mol, reaction energy 16 ± 1 kcal/mol
2. CCOC(C)(Cl)C=N.S; barrier 53 ± 1 kcal/mol, reaction energy 18 ± 1 kcal/mol
From CN1N=NS1
1. C/N=N/N=S; barrier 24 ± 2 kcal/mol, reaction energy 9 ± 1 kcal/mol
2. CN=S.N#N; barrier 26 ± 2 kcal/mol, reaction energy -49 ± 2 kcal/mol
3. C[N+]12N=S1[N-]2; barrier 60 ± 1 kcal/mol, reaction energy 0 ± 1 kcal/mol
4. C=NNN=S; barrier 72 ± 1 kcal/mol, reaction energy 0 ± 1 kcal/mol
From C=C[C@](C)(CS)[C@](C)(N)OC
1. CO[C@@](C)(N)[C@@]1(C)CS[C@@H]1C; barrier 51 ± 2 kcal/mol, reaction energy -7 ± 1 kcal/mol
2. C=CC(C)(CS)C(C)=N.CO; barrier 53 ± 1 kcal/mol, reaction energy 14 ± 1 kcal/mol
3. CO[C@@](C)(N)[C@]1(C)[C@@H](C)[C@@H]1S; barrier 75 ± 2 kcal/mol, reaction energy 5 ± 1 kcal/mol
4. C=CC(C)CS.COC(C)=N; barrier 94 ± 1 kcal/mol, reaction energy 6 ± 1 kcal/mol
5. CO[C@@]1(C)NCC[C@]1(C)CS; barrier 98 ± 1 kcal/mol, reaction energy -13 ± 1 kcal/mol
From CC(=N)C1(CO)CCCC=N1
1. C/C(N)=C1/CCCC=N1.C=O; barrier 31 ± 1 kcal/mol, reaction energy 21 ± 1 kcal/mol
2. C=CC/C=N\C(CO)=C(\C)N; barrier 64 ± 1 kcal/mol, reaction energy 28 ± 1 kcal/mol
3. CC(=N)C1(CO)CCC[C]N1; barrier 81 ± 1 kcal/mol, reaction energy 37 ± 1 kcal/mol
From C=C(C)/C(=C\S)C(=C)Cl
1. C=C(Cl)C(C=S)=C(C)C; barrier 25 ± 1 kcal/mol, reaction energy 0 ± 1 kcal/mol
2. C=C(Cl)[C@]1(C=S)C[C@@H]1C; barrier 50 ± 2 kcal/mol, reaction energy 7 ± 1 kcal/mol
3. C=[C-]/C(=C/[SH+]Cl)C(=C)C; barrier 60 ± 1 kcal/mol, reaction energy 45 ± 1 kcal/mol
4. C=C(C)/C(C=S)=C(\C)Cl; barrier 65 ± 1 kcal/mol, reaction energy -2 ± 1 kcal/mol
From C/C=N/CC#N.NCN1NC1N
1. C/C=N/CC(=N)NCN1NC1N; barrier 55 ± 1 kcal/mol, reaction energy -13 ± 1 kcal/mol
2. C/C=N/CC(=N)N1C(N)N1CN; barrier 58 ± 1 kcal/mol, reaction energy -8 ± 1 kcal/mol
From NO[Si]1(O)[SiH2]NN=C1O
1. N[Si]1(O)O[SiH2]NN=C1O; barrier 33 ± 1 kcal/mol, reaction energy -113 ± 1 kcal/mol
2. N[Si]1(O)OC(O)=NN[SiH2]1; barrier 38 ± 2 kcal/mol, reaction energy -70 ± 1 kcal/mol
3. NO[Si]1(O)[SiH2]NNC1=O; barrier 40 ± 1 kcal/mol, reaction energy -4 ± 1 kcal/mol
4. [O-][Si]1(O)[NH2+][SiH2]NN=C1O; barrier 53 ± 2 kcal/mol, reaction energy -69 ± 1 kcal/mol
5. NO[Si](=O)[SiH2]N/N=C/O; barrier 62 ± 1 kcal/mol, reaction energy 26 ± 1 kcal/mol
6. O/C=N/N[SiH2][Si]1(O)NO1; barrier 64 ± 1 kcal/mol, reaction energy 14 ± 1 kcal/mol
From C=C(C)C(=O)Cl.OC1CN=C1S
1. CC(C)(C(=O)Cl)N1CC(O)C1=S; barrier 25 ± 1 kcal/mol, reaction energy -36 ± 1 kcal/mol
2. CC(C)(SC1=NCC1O)C(=O)Cl; barrier 39 ± 3 kcal/mol, reaction energy -21 ± 1 kcal/mol
3. C=C(C)[C@](O)(Cl)[C@@]1(S)N=C[C@H]1O; barrier 48 ± 1 kcal/mol, reaction energy 0 ± 1 kcal/mol
4. CC(C)(OC1CN=C1S)C(=O)Cl; barrier 53 ± 1 kcal/mol, reaction energy -15 ± 1 kcal/mol
From CPC(=O)/C(C)=C\O
1. CP/C(O)=C(\C)C=O; barrier 5 ± 1 kcal/mol, reaction energy 2 ± 1 kcal/mol
2. CC(=C=O)C=O.CP; barrier 53 ± 1 kcal/mol, reaction energy 26 ± 1 kcal/mol
3. CPC(=O)C(C)C=O; barrier 62 ± 1 kcal/mol, reaction energy 5 ± 1 kcal/mol
4. C=P.CC(=C=O)CO; barrier 69 ± 1 kcal/mol, reaction energy 47 ± 1 kcal/mol